Isomers, calculated energies in eV (gas phase, no zero-point energy; best shapes found; ±0.02 eV)

CC1CPCC12CC2  0.00
C=C/C=C\PCCC  0.51
CCC#CPCCC  0.79
CCCPC=C1CC1  1.28

N=C1C(=O)OC1N  0.00
NCC1=NOC1=O  1.74
NCC(=C=O)N=O  2.31